Calculated start, saddle point and product (gas phase, no zero-point energy; from a machine-learned potential, ±2 kJ/mol)

N[C@@H]1CO[C@H](N)C1 → N=CCC(N)CO

17
reactant, positions in Å
N -1.0 1.8 -1.1
C -0.5 1.0 0.0
C 1.0 0.9 0.0
O 1.3 -0.2 0.9
C 0.2 -1.1 0.8
N 0.6 -2.4 0.4
C -0.8 -0.4 -0.0
H -0.7 2.8 -1.0
H -2.0 1.8 -1.2
H -0.8 1.4 1.0
H 1.4 0.8 -1.0
H 1.5 1.8 0.5
H -0.1 -1.2 1.9
H 0.9 -2.4 -0.6
H 1.3 -2.8 0.9
H -0.7 -0.8 -1.1
H -1.8 -0.7 0.3

17
transition state, 228 kJ/mol above the reactant
N -1.0 1.8 -1.0
C -0.4 1.0 0.0
C 1.1 0.8 -0.2
O 1.5 -0.2 0.6
C -0.0 -1.3 0.8
N 0.6 -2.4 0.3
C -0.9 -0.5 -0.1
H -0.7 2.7 -1.0
H -2.0 1.9 -0.9
H -0.6 1.3 1.0
H 1.3 0.6 -1.2
H 1.6 1.7 0.1
H -0.3 -1.3 1.9
H 1.5 -1.4 0.1
H 1.0 -3.0 1.0
H -0.8 -0.9 -1.1
H -1.9 -0.6 0.3

17
product, 40 kJ/mol relative to the reactant
N -1.0 1.8 -0.7
C -0.3 0.8 0.1
C 1.2 0.9 -0.4
O 2.1 0.1 0.4
C -0.5 -1.6 0.8
N 0.4 -2.4 0.5
C -0.9 -0.5 -0.2
H -0.6 2.7 -0.6
H -2.0 1.9 -0.5
H -0.3 1.0 1.1
H 1.2 0.6 -1.5
H 1.6 1.9 -0.4
H -1.0 -1.6 1.8
H 1.9 -0.9 0.2
H 0.6 -3.0 1.3
H -0.7 -0.9 -1.2
H -2.0 -0.4 -0.1

Changing bonds at start, saddle and product (Å; atoms numbered as listed): O4–C5 1.45, 1.88, 3.08; N6–H14 1.01, 1.31, 2.13; O4–H14 2.65, 1.26, 0.96